Computed reactions, easiest found (electronic energies, gas phase; products apart)

Reactant: B/C(=C(/F)[C@H](N)O)[C@@H](C)CO
Product: B/C(=C(/F)C=O)C(C)CO.N
Barrier: 41.8 ± 0.8 kcal/mol
Reaction energy: 8.8 ± 0.8 kcal/mol

Reactant: B/C(=C(/F)[C@H](N)O)[C@@H](C)CO
Product: B/C(=C/C)[C@@H](F)[C@H](N)O.C=O
Barrier: 52.8 ± 0.8 kcal/mol
Reaction energy: 14.4 ± 0.8 kcal/mol

Reactant: B/C(=C(/F)[C@H](N)O)[C@@H](C)CO
Product: B/C(=C(/F)C=N)C(C)CO.O
Barrier: 54.0 ± 0.8 kcal/mol
Reaction energy: 8.6 ± 0.8 kcal/mol

Reactant: B/C(=C(/F)[C@H](N)O)[C@@H](C)CO
Product: B/C(=C/F)C(C)CO.NC=O
Barrier: 63.0 ± 0.8 kcal/mol
Reaction energy: -3.6 ± 0.8 kcal/mol

---

Reactant: CC1=C(C(Cl)=C=O)CC1
Product: CC12CCC1=C(Cl)C2=O
Barrier: 33.1 ± 0.6 kcal/mol
Reaction energy: 13.8 ± 0.7 kcal/mol

Reactant: CC1=C(C(Cl)=C=O)CC1
Product: C=C1CC/C1=C(\Cl)C=O
Barrier: 33.9 ± 0.6 kcal/mol
Reaction energy: -7.5 ± 0.6 kcal/mol

Reactant: CC1=C(C(Cl)=C=O)CC1
Product: C=C(C)C(=C)C(Cl)=C=O
Barrier: 34.9 ± 0.6 kcal/mol
Reaction energy: -6.3 ± 0.6 kcal/mol

Reactant: CC1=C(C(Cl)=C=O)CC1
Product: CC1=CC/C1=C(\Cl)C=O
Barrier: 73.5 ± 0.6 kcal/mol
Reaction energy: -7.7 ± 0.6 kcal/mol

---

Reactant: CC1CNOO1
Product: C=[NH+][O-].CC=O
Barrier: 2.9 ± 0.4 kcal/mol
Reaction energy: -23.2 ± 0.4 kcal/mol

---

Reactant: CS(=O)(=O)OCc1ccco1
Product: C=C1OC=CC1OS(C)(=O)=O
Barrier: 36.9 ± 0.8 kcal/mol
Reaction energy: 15.0 ± 0.8 kcal/mol

Reactant: CS(=O)(=O)OCc1ccco1
Product: C=S(=O)(O)OCc1ccco1
Barrier: 68.3 ± 0.8 kcal/mol
Reaction energy: 48.4 ± 0.8 kcal/mol

Reactant: CS(=O)(=O)OCc1ccco1
Product: C=S1(=O)OCC2(CC=CO2)O1
Barrier: 77.2 ± 0.8 kcal/mol
Reaction energy: 49.9 ± 0.8 kcal/mol

Reactant: CS(=O)(=O)OCc1ccco1
Product: O=S1(=O)C[C@H]2C=C[C@H](CO1)O2
Barrier: 87.1 ± 0.8 kcal/mol
Reaction energy: 60.8 ± 0.8 kcal/mol

Reactant: CS(=O)(=O)OCc1ccco1
Product: CS1(=O)(O)OCc2occc21
Barrier: 92.5 ± 0.8 kcal/mol
Reaction energy: 50.5 ± 0.8 kcal/mol

Reactant: CS(=O)(=O)OCc1ccco1
Product: C=C=CC(=O)COS(C)(=O)=O
Barrier: 94.1 ± 0.8 kcal/mol
Reaction energy: 28.1 ± 0.8 kcal/mol

---

Reactant: C=CSC1=NCCC1
Product: C=CN1CCCC1=S
Barrier: 52.2 ± 0.6 kcal/mol
Reaction energy: -12.3 ± 0.6 kcal/mol

Reactant: C=CSC1=NCCC1
Product: C/C=[S+]\[C-]1CCC=N1
Barrier: 60.5 ± 0.6 kcal/mol
Reaction energy: 34.3 ± 0.6 kcal/mol

Reactant: C=CSC1=NCCC1
Product: C/C=[S+]\C1=CCC[N-]1
Barrier: 65.3 ± 2.1 kcal/mol
Reaction energy: 48.6 ± 2.1 kcal/mol

Reactant: C=CSC1=NCCC1
Product: C1CC2CCSC2=N1
Barrier: 69.1 ± 2.1 kcal/mol
Reaction energy: -17.4 ± 0.6 kcal/mol

Reactant: C=CSC1=NCCC1
Product: C#C.S=C1CCCN1
Barrier: 74.7 ± 0.6 kcal/mol
Reaction energy: 28.1 ± 0.6 kcal/mol

---

Reactant: CS(=O)(=O)OCC=O
Product: C=S1(=O)OCC(O)O1
Barrier: 52.0 ± 0.6 kcal/mol
Reaction energy: 40.7 ± 0.6 kcal/mol

Reactant: CS(=O)(=O)OCC=O
Product: CS(=O)(=O)O/C=C\O
Barrier: 53.5 ± 0.6 kcal/mol
Reaction energy: 5.7 ± 0.6 kcal/mol

Reactant: CS(=O)(=O)OCC=O
Product: C=C=O.CS(=O)(=O)O
Barrier: 68.0 ± 0.6 kcal/mol
Reaction energy: 10.2 ± 0.6 kcal/mol

Reactant: CS(=O)(=O)OCC=O
Product: C=S(=O)(O)OCC=O
Barrier: 70.4 ± 0.6 kcal/mol
Reaction energy: 49.4 ± 0.6 kcal/mol

Reactant: CS(=O)(=O)OCC=O
Product: CS(=O)(=O)O/C=C/O
Barrier: 72.6 ± 0.6 kcal/mol
Reaction energy: 10.8 ± 0.6 kcal/mol